Isomers by computed energy, kcal/mol (gas phase, electronic energies; best shapes found; machine-learned potential)

CC(=[OH+])C=C=N < Cc1cc[nH+]o1 < CC12[CH+]C1(N)O2 < CC(=O)C=C=[NH2+] < C=C(O)C=C=[NH2+]
0.0, 9.5 ± 0.4, 13.1 ± 0.4, 21.2 ± 0.4, 24.4 ± 0.5

C=CCC(=C)C(C)=O < C=CCC1=C(C)OC1 < C=C1OC[C@]12C[C@@H]2C < C[C@]12C[C@@H]3C[C@@]31CO2
0.0, 27.2 ± 0.3, 29.2 ± 0.3, 46.9 ± 0.3

C=C(CC(C)C=S)OC < CO[C@]1(C)C[C@@H](C)C1=S < C=CCC(C)(C=S)OC
0.0, 1.7 ± 0.6, 6.6 ± 0.6

NC(=O)CC(N)(O)CO < N[C@]1(O)CO[C@](N)(O)C1 < N=C(O)CC(N)(O)CO
0.0, 12.2 ± 0.6, 16.0 ± 0.6

CC(=O)/C=C(\[O-])CC#N < CC(=O)C/C([O-])=C/C#N < C=C([O-])C(C#N)C(C)=O < C=C([O-])CC(=O)CC#N < CC(=O)C1N=[C-]CC1=O
0.0, 1.5 ± 0.6, 17.5 ± 0.7, 18.6 ± 0.6, 57.8 ± 0.8

C/C=C\C1CCC=C(C)C1 < C/C=C/C1(C)CC=CCC1 < C=C1CCCC(/C=C/C)C1 < C=C[C@@H]1C(=C)CCC[C@H]1C < C=C[C@H]1[C@H]2CCC[C@]1(C)C2
0.0, 1.1 ± 0.4, 1.2 ± 0.4, 2.4 ± 0.4, 10.2 ± 0.4